Calculated reactions, lowest barriers found (gas phase, no zero-point energy; reactants and products apart)

Start: C=NN(C)CN.S=c1[nH][nH]scno1

| product | barrier (kcal/mol) | reaction energy (kcal/mol) | kind |
|---|---|---|---|
| CN(CN)NCSc1n[nH]scno1 | 16 ± 1 | -8 ± 1 | addition |

Start: N#COC(=O)CO

| product | barrier (kcal/mol) | reaction energy (kcal/mol) | kind |
|---|---|---|---|
| C=O.N=C=O.[C-]#[O+] | 33 ± 1 | 0 ± 1 |  |
| O=C=NC(=O)CO | 36 ± 1 | -26 ± 1 | [1,3] shift of a group |
| N=C1OCC(=O)O1 | 55 ± 1 | -23 ± 1 |  |

Start: C=C=C=C(C#N)NOC

| product | barrier (kcal/mol) | reaction energy (kcal/mol) | kind |
|---|---|---|---|
| C=C=CC(=N)C#N.C=O | 33 ± 1 | -36 ± 1 | loss of formaldehyde |
| C=C=C/C(C#N)=N/OC | 47 ± 1 | -23 ± 1 | [1,3] hydrogen shift |

Start: CC1(O)CC(=C(F)F)O1

| product | barrier (kcal/mol) | reaction energy (kcal/mol) | kind |
|---|---|---|---|
| CC(=O)CC(=O)C(F)F | 36 ± 1 | -30 ± 1 |  |
| CC(=O)CC(O)=C(F)F | 37 ± 1 | -17 ± 1 |  |
| C=C(O)CC(O)=C(F)F | 44 ± 1 | -4 ± 1 |  |
| C=C(OC(C)=O)C(F)F | 59 ± 1 | -29 ± 1 |  |

Start: FC1=C(N=C=C=S)CC1

| product | barrier (kcal/mol) | reaction energy (kcal/mol) | kind |
|---|---|---|---|
| C=C(F)C(=C)N=C=C=S | 37 ± 2 | -5 ± 2 | ring opening |
| FC1=CC/C1=N\C=C=S | 70 ± 2 | -13 ± 2 | [1,5] hydrogen shift |
| FC1=CCC12N=C2C=S | 71 ± 2 | +4 ± 2 |  |

Start: CC/C(=C/O)C(O)ON

| product | barrier (kcal/mol) | reaction energy (kcal/mol) | kind |
|---|---|---|---|
| CC/C(C=O)=C/O.[NH3+][O-] | 28 ± 1 | +31 ± 1 |  |
| CC/C(C=O)=C\ON.O | 31 ± 1 | +10 ± 1 | loss of water |
| CC/C(C=O)=C/O.NO | 36 ± 1 | +6 ± 1 |  |
| CC/C(=C\O)CO.N=O | 58 ± 1 | +36 ± 1 |  |
| CC[C@@H](C=O)[C@H](O)ON | 67 ± 1 | -5 ± 1 | [1,3] hydrogen shift |